Loss of hydrogen fluoride, calculated (electronic energies, gas phase; products apart; closed-shell steps only; ±0.5 kcal/mol)

(barrier, reaction energy; kcal/mol)
C[C@@H]1CCN[C@@H](Cl)[C@]1(C)F>>CC1=C(Cl)NCCC1C.F  70  16
C[C@@]1(F)C=C[C@H]1Cl>>CC1=CC=C1Cl.F  73  49
NC(F)N=C=O>>F.N=CN=C=O  42  13
FCCC#CC1CCC1>>C=CC#CC1CCC1.F  62  11
C=CC(N)(F)C=O>>C=CC(=N)C=O.F  46  11
C#CON(C)C(O)F>>C#CON(C)C=O.F  32  4